Substituent effects on [R]CN=NC (loss of methane), calculated (electronic energies, gas phase; products apart; closed-shell steps only; lowest routes found; machine-learned potential)

R = methylthio: C/N=N\CSC → C.C/[S+]=C/N=[N-]

barrier, reaction energy (kcal/mol)
- 4-(trifluoromethyl)phenyl  50.1 ± 1.0  -1.9 ± 1.0
- methoxycarbonyl  51.9 ± 0.6  -4.7 ± 0.6
- fluoromethyl  53.3 ± 0.4  +7.9 ± 0.4
- methylthio  50.8 ± 0.5  +8.7 ± 0.5
- fluoro  55.0 ± 0.3  +17.2 ± 0.3
- cyclobutyl  50.5 ± 0.6  +5.1 ± 0.6
- difluoromethyl  55.1 ± 0.5  +5.6 ± 0.5
- tert-butyl  50.8 ± 0.6  +5.5 ± 0.6
- H  51.9 ± 0.3  +3.8 ± 0.3